Calculated barriers (electronic energies, gas phase; relative to separate molecules; closed-shell steps only; ±0.7 kcal/mol)

{
 "reactant": "COC1=NCCC1(C)F",
 "reactions_kcal_mol": [
  {
   "product": "COC1=NCC=C1C.F",
   "barrier": 57,
   "type": "loss of hydrogen fluoride"
  },
  {
   "product": "C=C1CCN=C1OC.F",
   "barrier": 57,
   "type": "loss of hydrogen fluoride"
  },
  {
   "product": "CN1CCC(C)(F)C1=O",
   "barrier": 60,
   "type": "[1,3] shift of a group"
  },
  {
   "product": "COC1=C(C)CC=N1.F",
   "barrier": 66,
   "type": "loss of hydrogen fluoride"
  },
  {
   "product": "COC1=NC[C@H](F)[C@@H]1C",
   "barrier": 84
  },
  {
   "product": "C.COC1=C(F)CC=N1",
   "barrier": 89,
   "type": "loss of methane"
  },
  {
   "product": "CO[C@]12C[C@@]1(F)CCN2",
   "barrier": 101
  },
  {
   "product": "C=CC(C)(F)C(=N)OC",
   "barrier": 108
  }
 ]
}

{
 "reactant": "CNOC(=O)C(=O)O",
 "reactions_kcal_mol": [
  {
   "product": "CNO.O=C=O.[C-]#[O+]",
   "barrier": 39
  },
  {
   "product": "C=N.O=C(O)C(=O)O",
   "barrier": 42
  },
  {
   "product": "NCOC(=O)C(=O)O",
   "barrier": 58
  }
 ]
}

{
 "reactant": "C[C@H]1CCC[C@@]1(F)C(=O)F",
 "reactions_kcal_mol": [
  {
   "product": "CC1CCC=C1C(=O)F.F",
   "barrier": 68,
   "type": "loss of hydrogen fluoride"
  },
  {
   "product": "C/C=C/CC/C(F)=C(\\O)F",
   "barrier": 75
  },
  {
   "product": "CC1CCCC1(F)F.[C-]#[O+]",
   "barrier": 84,
   "type": "loss of carbon monoxide"
  },
  {
   "product": "O[C@]1(F)C[C@H]2CCC[C@]21F",
   "barrier": 92
  }
 ]
}

{
 "reactant": "C[C@H](O)O[C@H](O)N(C)[C@@H](N)S",
 "reactions_kcal_mol": [
  {
   "product": "CC(O)OC=O.CNC(N)S",
   "barrier": 34
  },
  {
   "product": "C[C@H](O)O[C@H](O)N(C)[C@@H]([NH3+])[S-]",
   "barrier": 36,
   "type": "[1,3] hydrogen shift"
  },
  {
   "product": "CC=O.CN(C(O)O)C(N)S",
   "barrier": 52,
   "type": "loss of acetaldehyde"
  },
  {
   "product": "CC(O)OC=O.CNC=N.S",
   "barrier": 58
  }
 ]
}

{
 "reactant": "CC(N)C(=S)S.O=C[SiH]1CC1",
 "reactions_kcal_mol": [
  {
   "product": "C/C(N)=C(/S)SOC[SiH]1CC1",
   "barrier": 31,
   "type": "addition"
  },
  {
   "product": "CC(N)C(=S)SOC[SiH]1CC1",
   "barrier": 37,
   "type": "addition"
  }
 ]
}

{
 "reactant": "CCN1CC1(C)C=C(C)C",
 "reactions_kcal_mol": [
  {
   "product": "C=[N+](CC)[C-](C)C=C(C)C",
   "barrier": 42,
   "type": "ring opening"
  }
 ]
}